Isomers, calculated energies in kcal/mol (gas phase, no zero-point energy; best shapes found; from a machine-learned potential)

CCOCC/C(C)=N\C  0.0
CCOC1(N(C)C)CC1  16.9 ± 0.6
C=CC(C)N(C)OCC  36.1 ± 0.6
CCON(C)C1(C)CC1  39.8 ± 0.6

COC1=C(/C=N/S)CCC1C  0.0
CO[C@@]12[C@@H](C)CC[C@@H]1C=[N+]2[S-]  8.6 ± 0.8
C#CCCC(C)/C(=N/S)OC  28.0 ± 0.8
CO[C@@]12C(=CN1S)CC[C@@H]2C  31.3 ± 0.8

COC(Cl)=C=C(O)Cl  0.0
COC(O)(Cl)C#CCl  0.5 ± 0.6
CO/C(O)=C(\Cl)[C]Cl  25.3 ± 0.6

C[C@@H]1CCC[C@@H]1CP  0.0
CC[C@@H](C)[C@]1(C)CP1  8.4 ± 0.6
C=C(CP)C(C)CC  13.3 ± 0.6
CC[C@@H]1C[C@@]1(C)CP  20.5 ± 0.6

CC#C/C(C)=C(/C)CCN  0.0
CC=C=C(C)/C(C)=C\CN  2.5 ± 0.7
CC#C[C@@H](C)[C@@]1(C)CCN1  8.9 ± 0.7

[O+]#C[B-]1(CO)PC1Cl  0.0
O=C[BH-](C#[O+])C(P)Cl  5.2 ± 0.6
O=C1OCB1C(P)Cl  11.2 ± 0.6
O=COCB1PC1Cl  14.4 ± 0.6

CC1(F)SCC=CC1=O  0.0
CC1(F)SC=CC=C1O  4.5 ± 0.6
O=C1[C@@H]2CCS[C@@]1(F)C2  13.7 ± 0.6
C/C(F)=C(O)\C=C/C=S  23.7 ± 0.7
O[C@@]12C=CCS[C@]1(F)C2  29.4 ± 0.6
C[C@@]1(F)SC[C@@H]2C=C1O2  62.4 ± 0.6

C#CP1C[C@@H](CC)S[C@H](C)S1  0.0
C=C=PSC(C)SC(=C)CC  15.9 ± 0.8
C#C/P=C/[C@@H](CC)S[C@H](C)S  31.0 ± 0.8

CC(C)=C(C=N)CC(=O)Cl  0.0
C=C(C)/C(=C\N)CC(=O)Cl  3.1 ± 0.7
CC1=C(CC(=O)Cl)C(N)C1  11.9 ± 0.7
CC1=C2C[C@@](Cl)(C1)O[C@H]2N  79.0 ± 2.1

OC1=NC(O)OO1  0.0
O=C/N=C(/O)OO  5.2 ± 0.5
O=C1NCOOO1  49.4 ± 0.5
OC1=NCOOO1  59.8 ± 0.5